Lowest calculated barriers found (gas phase, electronic energies; products apart; machine-learned potential)

reaction, barrier, reaction energy (kcal/mol)
C=C(C)C(N)(O)CCO >> C=C(C)C(=O)CCO.N  39.3 ± 0.6  1.3 ± 0.6
C=C(C)C(N)(O)CCO >> C=C(C)C(=N)CCO.O  51.5 ± 0.6  5.1 ± 0.6
C=C(C)C(N)(O)CCO >> CC1(C)OCCC1(N)O  52.4 ± 0.6  -13.2 ± 0.6
C=C(C)C(N)(O)CCO >> CC1(C)[C@@H](O)C[C@@]1(N)O  67.4 ± 2.1  -2.8 ± 0.6
C=C(C)C(N)(O)CCO >> C[C@@H]1COCC[C@]1(N)O  69.1 ± 0.6  -14.4 ± 0.7
C=C(C)C(N)(O)CCO >> C=C(C)C([NH3+])(O)[CH-]CO  69.2 ± 0.6  54.5 ± 0.7
C=C(C)C(N)(O)CCO >> C=C(C)C(C)(N)O.C=O  92.1 ± 0.6  18.2 ± 0.6
C=C(C)C(N)(O)CCO >> C=C(C)C(=N)O.CCO  93.9 ± 0.6  5.9 ± 0.6